Computed reactant, transition state and product (gas phase, electronic energies; machine-learned potential, ±0.6 kcal/mol)

C[C@H](F)[C@@H](N)C1(N)CC1 → C=C[C@H](N)[C@H](N)[C@H](C)F

Start (Å)
C 1.17 -1.40 1.37
C 0.16 -0.30 1.60
F -0.65 -0.68 2.68
C -0.77 -0.00 0.44
N -1.77 1.01 0.77
C -0.03 0.44 -0.81
N 0.73 1.65 -0.60
C 0.52 -0.60 -1.72
C -0.70 0.18 -2.13
H 1.69 -1.62 2.30
H 1.90 -1.09 0.63
H 0.67 -2.31 1.03
H 0.66 0.62 1.90
H -1.31 -0.93 0.20
H -1.29 1.87 1.03
H -2.27 0.72 1.61
H 1.54 1.67 -1.21
H 0.17 2.46 -0.82
H 1.45 -0.38 -2.23
H 0.39 -1.64 -1.46
H -1.66 -0.32 -2.12
H -0.58 0.94 -2.89

Saddle point (Å), 63.6 kcal/mol above the start
C 1.47 -1.04 1.14
C 0.49 0.03 1.55
F -0.01 -0.29 2.81
C -0.69 0.20 0.59
N -1.69 1.14 1.12
C -0.20 0.66 -0.74
N -0.04 2.02 -0.91
C 0.24 -1.67 -1.88
C -0.03 -0.27 -1.88
H 2.31 -1.06 1.83
H 1.83 -0.87 0.13
H 0.98 -2.01 1.17
H 0.99 1.00 1.65
H -1.17 -0.77 0.47
H -1.22 1.94 1.52
H -2.17 0.70 1.90
H 0.34 2.30 -1.79
H -0.84 2.58 -0.65
H 0.10 -2.27 -0.99
H 0.23 -2.17 -2.83
H -1.18 -0.12 -1.83
H 0.26 0.26 -2.79

Product (Å), -2.0 kcal/mol from the start
C 1.86 -0.69 0.93
C 0.74 0.20 1.41
F 0.53 -0.10 2.77
C -0.62 0.03 0.74
N -1.64 0.83 1.41
C -0.69 0.36 -0.75
N -0.23 1.74 -0.97
C -0.46 -1.56 -2.33
C 0.09 -0.56 -1.65
H 2.66 -0.67 1.67
H 2.27 -0.32 -0.01
H 1.52 -1.71 0.80
H 1.03 1.25 1.37
H -0.91 -1.02 0.85
H -1.31 1.79 1.51
H -1.75 0.50 2.36
H -0.18 1.93 -1.96
H -0.92 2.39 -0.60
H -1.52 -1.76 -2.26
H 0.13 -2.21 -2.96
H -1.74 0.24 -1.01
H 1.15 -0.36 -1.75

Changing bonds at start, saddle and product (Å; atoms numbered as listed): C6–C8 1.50, 2.62, 2.49; C9–H21 1.08, 1.16, 2.10; C6–H21 2.22, 1.66, 1.09


C/C=C(\CCO)OCN → C=N.CCC(=O)CCO

Start (Å)
C 0.19 -0.33 -2.42
C -0.49 0.20 -1.19
C 0.05 0.23 0.04
C 1.42 -0.25 0.40
C 1.38 -1.66 0.96
O 2.71 -2.02 1.32
O -0.59 0.65 1.17
C -1.93 1.13 1.05
N -2.06 2.45 0.50
H 1.24 -0.54 -2.26
H -0.28 -1.25 -2.76
H 0.12 0.39 -3.24
H -1.50 0.55 -1.33
H 1.83 0.41 1.16
H 2.09 -0.23 -0.46
H 0.72 -1.69 1.83
H 0.99 -2.35 0.20
H 2.70 -2.89 1.70
H -2.51 0.43 0.45
H -2.31 1.13 2.06
H -1.57 3.12 1.08
H -1.68 2.51 -0.43

Saddle point (Å), 38.3 kcal/mol above the start
C 0.20 0.12 -2.39
C -0.70 0.19 -1.18
C -0.35 -0.20 0.12
C 1.08 -0.48 0.52
C 1.21 -1.91 1.01
O 2.56 -2.10 1.43
O -1.21 -0.18 1.06
C -1.92 1.83 1.09
N -1.26 2.42 0.12
H 1.23 0.35 -2.15
H 0.18 -0.88 -2.85
H -0.13 0.83 -3.15
H -1.77 0.09 -1.38
H 1.34 0.18 1.35
H 1.79 -0.32 -0.29
H 0.52 -2.08 1.83
H 0.96 -2.60 0.20
H 2.65 -2.99 1.77
H -2.89 1.41 0.88
H -1.63 1.95 2.12
H -0.39 2.82 0.44
H -0.97 1.57 -0.71

Product (Å), 1.8 kcal/mol from the start
C -0.55 -0.12 -2.88
C -0.66 0.61 -1.54
C -0.27 -0.32 -0.41
C 1.19 -0.32 -0.02
C 1.50 -1.33 1.06
O 2.90 -1.24 1.31
O -1.07 -1.06 0.10
C -1.79 1.17 2.20
N -0.86 1.79 1.59
H 0.48 -0.45 -3.06
H -1.19 -1.00 -2.89
H -0.84 0.53 -3.70
H -1.69 0.92 -1.37
H 1.45 0.68 0.31
H 1.79 -0.53 -0.91
H 0.93 -1.09 1.96
H 1.22 -2.33 0.74
H 3.12 -1.88 2.00
H -2.04 0.17 1.87
H -2.35 1.59 3.03
H -0.73 2.72 1.99
H -0.03 1.49 -1.53

Bond lengths, start to saddle to product (Å; atoms in order): O7–C8 1.43, 2.13, 3.14; N9–H22 1.01, 1.23, 3.24; C2–H22 2.71, 1.48, 1.09


C=NC12CCC1=C(Cl)O2 → C=NC1=C(C(=O)Cl)CC1 (ring opening)

Start (Å)
C -0.71 1.27 2.21
N 0.22 0.85 1.45
C -0.11 0.21 0.25
C 0.78 0.56 -0.99
C 1.35 -0.89 -1.03
C 0.20 -1.23 -0.10
C -1.11 -1.28 -0.44
Cl -2.09 -2.24 -1.42
O -1.55 -0.05 -0.00
H -0.44 1.76 3.13
H -1.76 1.14 1.97
H 1.49 1.36 -0.79
H 0.16 0.79 -1.85
H 2.33 -0.97 -0.57
H 1.35 -1.38 -2.00

Saddle point (Å), 7.8 kcal/mol above the start
C -0.78 1.30 2.18
N 0.19 0.85 1.50
C 0.10 0.22 0.31
C 0.89 0.61 -0.93
C 1.30 -0.89 -1.09
C 0.21 -1.21 -0.05
C -1.11 -1.24 -0.39
Cl -1.95 -2.44 -1.29
O -1.74 -0.16 -0.04
H -0.57 1.76 3.14
H -1.79 1.24 1.80
H 1.67 1.35 -0.75
H 0.23 0.94 -1.72
H 2.31 -1.09 -0.75
H 1.15 -1.32 -2.08

Product (Å), -53.6 kcal/mol from the start
C -1.03 1.69 1.62
N 0.14 1.24 1.40
C 0.37 0.47 0.28
C 1.46 0.56 -0.74
C 0.90 -0.77 -1.32
C -0.13 -0.69 -0.22
C -1.20 -1.55 0.25
Cl -1.27 -3.08 -0.68
O -1.98 -1.34 1.12
H -1.21 2.26 2.52
H -1.86 1.55 0.92
H 2.47 0.49 -0.33
H 1.40 1.42 -1.40
H 1.58 -1.62 -1.25
H 0.50 -0.71 -2.33

Changing bonds at start, saddle and product (Å; atoms numbered as listed): C3–O9 1.49, 1.91, 3.08